Computed reactions and barriers (electronic energies, gas phase; relative to separate molecules)

CO[CH2:1][Cl:2].[CH2:3]=[PH:4]>>CO[CH2:1][CH2:3][PH:4][Cl:2]
broken C1-Cl2; formed C1-C3, Cl2-P4
Ea = 40.1 ± 0.4 kcal/mol; energy change -41.8 ± 0.4 kcal/mol

ClC[O:2][CH3:1].[CH2:3]=[PH:4]>>ClC[O:2][PH:4][CH2:3][CH3:1]
broken C1-O2; formed C1-C3, O2-P4
Ea = 57.4 ± 0.5 kcal/mol; energy change -43.9 ± 0.4 kcal/mol

C[O:2][CH2:1]Cl.[CH2:3]=[PH:4]>>C[O:2][PH:4][CH2:3][CH2:1]Cl
broken C1-O2; formed C1-C3, O2-P4
Ea = 60.0 ± 2.1 kcal/mol; energy change -40.1 ± 0.4 kcal/mol